Ring closure (ring of 5), calculated barrier and reaction energy (electronic energies, gas phase; closed-shell steps only)

(barrier, reaction energy; kJ/mol)
- FC1=NSC(N=S)O1 → F[C@]12N=[S+][C@H]([N-]S1)O2: 33 ± 9, 11 ± 9
- BC(C#N)OC(=S)C#N → N#CC1=[S+][BH2-]C(C#N)O1: 62 ± 3, -87 ± 3
- C/C=C/C(=S)C=O → CC1C=C([S-])C=[O+]1: 139 ± 2, 86 ± 9
- C#CC(=S)/C(S)=C(/C)Cl → CC1(Cl)C=C=C([S-])C1=[SH+]: 209 ± 9, 83 ± 9
- Cc1cccsc1=N → CC1=CC2C=[S+][C-]1N2: 405 ± 9, 359 ± 9